Easiest reactions found, calculated (gas phase, no zero-point energy; relative to separate molecules; products apart, ions in contact; closed-shell steps only)

# C=N/C(C)=C\Cl.N/C=C(/O)PCl
* CC1=NC[C@H](N)[C@](O)(PCl)[C@@H]1Cl, barrier 23 ± 1 kcal/mol   ΔE = -47 ± 1 kcal/mol  ([4+2] cycloaddition)
* C/C(CCl)=N/CO/C(=C/N)PCl, barrier 38 ± 1 kcal/mol   ΔE = -18 ± 1 kcal/mol  (addition)

* * *

# CC/N=C(\C#CBr)OC
* C/C=N\C(=C=CBr)OC, barrier 37 ± 1 kcal/mol   ΔE = 0 ± 1 kcal/mol  ([1,5] hydrogen shift)
* C=NC(=C=C(C)Br)OC, barrier 72 ± 1 kcal/mol   ΔE = 0 ± 1 kcal/mol  ([1,5] shift of a group)
* C=C.COC(=N)C#CBr, barrier 75 ± 1 kcal/mol   ΔE = 21 ± 1 kcal/mol  (loss of ethylene)

* * *

# C/[O+]=C(\C)CO
* COC(C)C=[OH+], barrier 22 ± 1 kcal/mol   ΔE = 8 ± 1 kcal/mol  ([1,2] hydrogen shift)
* C=C(C[OH2+])OC, barrier 33 ± 1 kcal/mol   ΔE = 18 ± 1 kcal/mol  ([1,4] hydrogen shift)
* C[OH+]C1(C)CO1, barrier 49 ± 1 kcal/mol   ΔE = 29 ± 1 kcal/mol
* C/C=[O+]\C.C=O, barrier 78 ± 1 kcal/mol   ΔE = 17 ± 1 kcal/mol  (loss of formaldehyde)

* * *

# C=C1O[C@H]2S[C@@H]12.N[C@@]12CS[C@@H]1C2
* C[C@]1(N[C@@]23CS[C@@H]2C3)O[C@H]2S[C@H]21, barrier 50 ± 1 kcal/mol   ΔE = -32 ± 1 kcal/mol  (addition)

* * *

# BC(O)C1(N)CCNCC1
* BC(O)C(=N)CCNCC, barrier 106 ± 1 kcal/mol   ΔE = 13 ± 1 kcal/mol

* * *

# C[C@H](O)[C@]1(CN)CCC=C1S
* C[C@H](O)[C@]1(CN)CCCC1=S, barrier 52 ± 1 kcal/mol   ΔE = -3 ± 1 kcal/mol
* C=N.CC(O)C1=C(S)CCC1, barrier 53 ± 1 kcal/mol   ΔE = 21 ± 1 kcal/mol
* C=CC1(CN)CCC=C1S.O, barrier 69 ± 1 kcal/mol   ΔE = 16 ± 1 kcal/mol  (loss of water)

* * *

# O[C@H]1CSO[C@H](O)[Si@H]1CS
* OC[Si@@]1(CS)OSC[C@@H]1O, barrier 31 ± 1 kcal/mol   ΔE = -32 ± 1 kcal/mol
* O[C@H]1OSCC[Si@@]1(O)CS, barrier 54 ± 1 kcal/mol   ΔE = -48 ± 1 kcal/mol
* O[C@H]1OSC[C@H]([OH2+])[Si-]1CS, barrier 69 ± 1 kcal/mol   ΔE = 62 ± 1 kcal/mol  ([1,3] hydrogen shift)
* O.OC1CSOC=[Si]1CS, barrier 72 ± 1 kcal/mol   ΔE = 37 ± 1 kcal/mol  (loss of water)

* * *

# C=C[C@H]1C[C@]12NCC2=N
* C=C[C@H]1C[C@]1(C#N)NC, barrier 60 ± 2 kcal/mol   ΔE = -22 ± 1 kcal/mol
* C=CC(C)C1=NCC1=N, barrier 89 ± 1 kcal/mol   ΔE = -13 ± 1 kcal/mol

* * *

# CC(=O)OCS(=O)(=O)Cl.[CH2-][S+](C)C
* CC(=O)OCS(=O)(=O)C[S+](C)C.[Cl-], barrier 31 ± 1 kcal/mol   ΔE = -34 ± 1 kcal/mol  (substitution at sulfur)

* * *

# O=C1[C@H](O)[C@H]2N=C[C@@]12F
* O[C@@]12O[C@@H]1[C@H]1N=C[C@]12F, barrier 51 ± 1 kcal/mol   ΔE = 18 ± 1 kcal/mol
* O=C=C(O)C1NC=C1F, barrier 62 ± 1 kcal/mol   ΔE = 11 ± 1 kcal/mol

* * *

# N=C1CC=CN1.O=C1N=C=NN1
* N=C1CC=C[N-]1.Oc1nc#[n+][nH]1, barrier 0 ± 2 kcal/mol   ΔE = -18 ± 2 kcal/mol  (hydrogen transfer between molecules)
* N=C1CC(OC23N=NC2=N3)CN1, barrier 34 ± 2 kcal/mol   ΔE = -5 ± 2 kcal/mol

* * *

# NC1=C(O)CCS1
* N=C1SCCC1O, barrier 59 ± 1 kcal/mol   ΔE = -7 ± 1 kcal/mol
* NC(=S)C1(O)CC1, barrier 59 ± 2 kcal/mol   ΔE = 7 ± 1 kcal/mol  ([1,3] shift of a group)
* N=C1SCCC1=O.[H][H], barrier 68 ± 1 kcal/mol   ΔE = 23 ± 1 kcal/mol  (loss of hydrogen)
* C/C=C(/O)C(N)=S, barrier 69 ± 1 kcal/mol   ΔE = -1 ± 1 kcal/mol
* NC1=C(O)[CH-]C[SH+]1, barrier 69 ± 1 kcal/mol   ΔE = 57 ± 1 kcal/mol  (hydrogen shift)
* N=C=C(O)CCS, barrier 79 ± 1 kcal/mol   ΔE = 32 ± 1 kcal/mol
* N=C1SCC=C1O.[H][H], barrier 92 ± 1 kcal/mol   ΔE = 19 ± 1 kcal/mol  (loss of hydrogen)